Lowest calculated barriers found (electronic energies, gas phase; relative to separate molecules; machine-learned potential, ±0.03 eV)

CCSNS.COC1=NC1Cl
1. CCSN(S)C(Cl)C(=N)OC; barrier 1.57 eV   reaction energy -2.02 eV